Calculated reactions, lowest barriers found (gas phase, electronic energies; products apart; closed-shell steps only; from a machine-learned potential)

Reactions of CCC1(C)CC=C1F
  C=C/C(F)=C(/C)CC   Ea = 38 ± 1 kcal/mol, ΔE -10 ± 1 kcal/mol
  C=C/C(F)=C(\C)CC   Ea = 39 ± 1 kcal/mol, ΔE -9 ± 1 kcal/mol
  C=C.CC1=C(F)CC1   Ea = 59 ± 1 kcal/mol, ΔE 25 ± 1 kcal/mol
  C.CCC1=CC=C1F   Ea = 97 ± 2 kcal/mol, ΔE 57 ± 1 kcal/mol

Reactions of CO[C@H]1C[C@H]2N[C@H]2[C@]1(F)Br
  Br.COC1=C(F)[C@@H]2N[C@@H]2C1   Ea = 49 ± 1 kcal/mol, ΔE 18 ± 1 kcal/mol
  CO.F[C@@]1(Br)C=C[C@H]2N[C@H]21   Ea = 71 ± 1 kcal/mol, ΔE 17 ± 1 kcal/mol
  CO[C@H]1C=C[C@@H](N)[C@]1(F)Br   Ea = 83 ± 1 kcal/mol, ΔE -13 ± 1 kcal/mol

Reactions of COCC1(F)CCN1C
  CO/C=C1\CCN1C.F   Ea = 37 ± 1 kcal/mol, ΔE 20 ± 1 kcal/mol
  C/N=C(\F)COC.C=C   Ea = 64 ± 2 kcal/mol, ΔE 14 ± 1 kcal/mol
  C=C(F)COC.C=NC   Ea = 68 ± 2 kcal/mol, ΔE 22 ± 1 kcal/mol

Reactions of NOCCCCOCO
  C=O.NOCCCCO   Ea = 48 ± 1 kcal/mol, ΔE 18 ± 1 kcal/mol
  [O-][NH2+]CCCCOCO   Ea = 84 ± 1 kcal/mol, ΔE 16 ± 1 kcal/mol
  CCCCON.O=CO   Ea = 86 ± 1 kcal/mol, ΔE -11 ± 1 kcal/mol